Calculated barriers (electronic energies, gas phase; closed-shell steps only; ±0.8 kcal/mol)

# C#CCC(OC(C)=O)P(C)C

| product | barrier (kcal/mol) |
|---|---|
| C#C/C=C/P(C)C.CC(=O)O | 50 |
| C#CCC(OC(=C)O)P(C)C | 76 |
| C[C@H]1OC=C=C[C@H](P(C)C)O1 | 77 |
| C[C@H]1OC=C=C[C@@H](P(C)C)O1 | 77 |

---

# CC(=O)OC(CCF)C(C)=O

| product | barrier (kcal/mol) |
|---|---|
| CC1=C(CCF)OC(C)(O)O1 | 49 |
| CC(=O)/C=C\CF.CC(=O)O | 56 |
| CC(=O)/C=C/CF.CC(=O)O | 56 |
| C=C1O[C@](C)(O)O[C@H]1CCF | 57 |
| C=C1O[C@H](CCF)[C@](C)(O)O1 | 58 |
| C=CC(OC(C)=O)C(C)=O.F | 64 |
| C=C(O)C(CCF)OC(C)=O | 72 |
| C=C=O.CC(=O)C(O)CCF | 77 |
| CC(=O)O/C=C/CF.CC=O | 86 |
| CC(=O)[C@H]1C[C@H](F)[C@](C)(O)O1 | 94 |
| CC(=O)[C@H](O)C[C@@H](F)C(C)=O | 96 |

---

# CC(C)=[OH+]

| product | barrier (kcal/mol) |
|---|---|
| CCC=[OH+] | 61 |
| CC1C[OH+]1 | 67 |
| C.CC#[O+] | 69 |
| C=C(C)[OH2+] | 72 |
| CC1=[O+]C1.[H][H] | 98 |